Isomers, calculated energies in kcal/mol (gas phase, electronic energies; best shapes found; ±0.6 kcal/mol)

C[C@H]1OCN2CNC[C@@H]12 < C=NC[C@@H]1NCO[C@@H]1C < C=NC[C@H](N=C)[C@@H](C)O < C=NC/C(=C/C)NCO < C=NCCOC(C)C=N < C=CC(CN=C)NCO
0.0, 10.8, 16.1, 16.3, 22.2, 22.3

---

CC(C)(P)C=N < CC1(C)PC1N < CC(=P)C(C)N < C=C(C)C(N)P
0.0, 2.6, 3.7, 6.9

---

C=NCOC(C)(C)CCO < C/C=N/OC(C)(C)CCO < CC(C)(CCO)ON1CC1
0.0, 12.8, 36.2

---

C[C@@]1(N)NCO[C@@H]1N < C=N[C@@](C)(N)[C@@H](N)O < CC(N)(C=N)NCO
0.0, 6.2, 13.8

---

NC(/C=N/O)=C1\CCC1=O < N/C(=C\N=O)C1=C(O)CC1 < CCC(=C=O)C(N)=C=NO < C=C(O)C(=C)C(N)=C=NO < NC(=C=NO)C1=C(O)CC1
0.0, 22.8, 29.0, 35.9, 37.1

---

C[C@@H]1C(=O)[C@@H](O)O[C@@H]1C < C[C@@H]1C(=O)[C@H](O)O[C@@H]1C < C[C@H](C(=O)C=O)[C@@H](C)O < C/C(=C(\O)C=O)C(C)O < C/C(=C1\O[C@H]1O)[C@@H](C)O
0.0, 0.9, 7.7, 9.0, 39.2

---

C=C[SiH2]C=C=N < C=C[SiH2]C#CN < NC#C[SiH]1CC1 < CC1[SiH2]C1=C=N
0.0, 9.2, 17.0, 21.2

---

CC1(CP)OCCC1=S < PCC1=C(S)CCOC1 < CC1(C(=S)CCO)CP1 < C=C(CP)C(=S)CCO < C/C(CP)=C1\CCOS1
0.0, 3.3, 8.2, 13.0, 13.5

---

CC(C)C(C)(C)Br < CC(C)CC(C)Br < CCC(Br)C(C)C < CC(C)C(C)CBr
0.0, 0.9, 1.3, 3.2

---

[C-]#[N+]C(C)CC < CCC1=NC1C < C[C@@H]1C(=N)[C@H]1C < C[CH-][N+]#CCC
0.0, 17.0, 18.2, 30.9